Calculated barriers (gas phase, electronic energies)

CN1OCNC1(S)NO
* CN1OCNC1([S-])[NH2+]O, Ea = 1.10 ± 0.03 eV  ([1,3] hydrogen shift)
* CNC(S)(NO)NC=O, Ea = 2.22 ± 0.09 eV
* C=NC(S)(NO)NCO, Ea = 2.32 ± 0.09 eV

CCOC/C(F)=C(\F)OC
* C=C(F)C(F)OC.CC=O, Ea = 2.08 ± 0.03 eV  (loss of acetaldehyde)
* CC=O.CO/C(F)=C(/C)F, Ea = 3.20 ± 0.09 eV  (loss of acetaldehyde)
* CCOC=C=C(F)OC.F, Ea = 3.53 ± 0.03 eV  (loss of hydrogen fluoride)